Easiest reactions found, calculated (gas phase, electronic energies; relative to separate molecules; products apart, ions in contact; closed-shell steps only)

Reactant: C#C/C(C)=C\ON=C
Product: C#CC(C)(C=O)N=C
Barrier: 119 ± 9 kJ/mol
Reaction energy: -131 ± 2 kJ/mol


Reactant: B[C@@H]1OC[C@]1(C)CC
Product: CCC1(C)[BH2-]C=[O+]C1
Barrier: 73 ± 2 kJ/mol
Reaction energy: -34 ± 2 kJ/mol

Reactant: B[C@@H]1OC[C@]1(C)CC
Product: B/C=C(/C)CC.C=O
Barrier: 237 ± 9 kJ/mol
Reaction energy: +13 ± 2 kJ/mol

Reactant: B[C@@H]1OC[C@]1(C)CC
Product: BC=O.C=C(C)CC
Barrier: 284 ± 3 kJ/mol
Reaction energy: +47 ± 2 kJ/mol


Reactant: C=CC(=C\C)/C(=C/C)CC
Product: C=CC1=C(CC)[C@@H](C)[C@@H]1C
Barrier: 168 ± 2 kJ/mol
Reaction energy: +8 ± 2 kJ/mol

Reactant: C=CC(=C\C)/C(=C/C)CC
Product: C/C=C(\CC)C1=CCC1C
Barrier: 190 ± 2 kJ/mol
Reaction energy: +17 ± 2 kJ/mol


Reactant: C=C(C)C(C)(Cl)NSS
Product: C=C(C)/C(C)=N/SS.Cl
Barrier: 90 ± 3 kJ/mol
Reaction energy: +37 ± 3 kJ/mol

Reactant: C=C(C)C(C)(Cl)NSS
Product: CC1(Cl)NSSC1(C)C
Barrier: 171 ± 9 kJ/mol
Reaction energy: -50 ± 3 kJ/mol

Reactant: C=C(C)C(C)(Cl)NSS
Product: C[C@@H]1CSSN[C@]1(C)Cl
Barrier: 242 ± 3 kJ/mol
Reaction energy: -72 ± 3 kJ/mol

Reactant: C=C(C)C(C)(Cl)NSS
Product: C=C(C)C(C)(Cl)N=S.S
Barrier: 255 ± 3 kJ/mol
Reaction energy: +169 ± 9 kJ/mol


Reactant: C/C=C1\CC(O)CC=C1C
Product: C=C(CC)/C(C)=C\CC=O
Barrier: 202 ± 2 kJ/mol
Reaction energy: +75 ± 2 kJ/mol

Reactant: C/C=C1\CC(O)CC=C1C
Product: C/C=C(C)/C(C)=C\CC=O
Barrier: 382 ± 2 kJ/mol
Reaction energy: +69 ± 2 kJ/mol

Reactant: C/C=C1\CC(O)CC=C1C
Product: C/C=C(C)\C(=C\C)CC=O
Barrier: 382 ± 2 kJ/mol
Reaction energy: +69 ± 2 kJ/mol


Reactant: CC(=C=S)C#CN(C)S
Product: CC(=C=S)C=C=[N+](C)[S-]
Barrier: 156 ± 3 kJ/mol
Reaction energy: -4 ± 3 kJ/mol


Reactant: N=NC1CCO1.O=NCC#CO
Product: O=C=C(CN=O)NNC1CCO1
Barrier: 16 ± 4 kJ/mol
Reaction energy: -187 ± 4 kJ/mol


Reactant: CC(C)(CCBr)NN
Product: Br.C=CC(C)(C)NN
Barrier: 237 ± 3 kJ/mol
Reaction energy: +86 ± 2 kJ/mol

Reactant: CC(C)(CCBr)NN
Product: C=CC(C)(C)[NH2+]N.[Br-]
Barrier: 269 ± 2 kJ/mol
Reaction energy: +171 ± 3 kJ/mol


Reactant: CC[C@@](C)(O)[C@](C)(F)Br
Product: Br.C=C(F)C(C)(O)CC
Barrier: 187 ± 3 kJ/mol
Reaction energy: +97 ± 3 kJ/mol

Reactant: CC[C@@](C)(O)[C@](C)(F)Br
Product: CC[C@@](C)(O)[C@H](F)CBr
Barrier: 276 ± 3 kJ/mol
Reaction energy: +15 ± 3 kJ/mol

Reactant: CC[C@@](C)(O)[C@](C)(F)Br
Product: C/C=C(\C)C(C)(F)Br.O
Barrier: 298 ± 3 kJ/mol
Reaction energy: +61 ± 3 kJ/mol

Reactant: CC[C@@](C)(O)[C@](C)(F)Br
Product: C=C(CC)C(C)(F)Br.O
Barrier: 302 ± 3 kJ/mol
Reaction energy: +68 ± 3 kJ/mol

Reactant: CC[C@@](C)(O)[C@](C)(F)Br
Product: C.CCC(=O)C(C)(F)Br
Barrier: 375 ± 3 kJ/mol
Reaction energy: +43 ± 3 kJ/mol

Reactant: CC[C@@](C)(O)[C@](C)(F)Br
Product: CC.CC(=O)C(C)(F)Br
Barrier: 377 ± 3 kJ/mol
Reaction energy: +54 ± 3 kJ/mol

Reactant: CC[C@@](C)(O)[C@](C)(F)Br
Product: CC(F)Br.CCC(C)=O
Barrier: 389 ± 3 kJ/mol
Reaction energy: +54 ± 3 kJ/mol


Reactant: FC1(F)NCCCO1
Product: F.FC1=NCCCO1
Barrier: 178 ± 2 kJ/mol
Reaction energy: +63 ± 2 kJ/mol

Reactant: FC1(F)NCCCO1
Product: O=C(F)NCCCF
Barrier: 288 ± 3 kJ/mol
Reaction energy: -36 ± 2 kJ/mol

Reactant: FC1(F)NCCCO1
Product: OCCCN=C(F)F
Barrier: 302 ± 2 kJ/mol
Reaction energy: +84 ± 2 kJ/mol

Reactant: FC1(F)NCCCO1
Product: C=CCOC(N)(F)F
Barrier: 333 ± 2 kJ/mol
Reaction energy: +58 ± 2 kJ/mol

Reactant: FC1(F)NCCCO1
Product: C=CCNC(O)(F)F
Barrier: 339 ± 2 kJ/mol
Reaction energy: +45 ± 2 kJ/mol

Reactant: FC1(F)NCCCO1
Product: N=C(F)OCCCF
Barrier: 386 ± 2 kJ/mol
Reaction energy: +60 ± 2 kJ/mol

Reactant: FC1(F)NCCCO1
Product: FC1(F)N=CCCO1.[H][H]
Barrier: 441 ± 2 kJ/mol
Reaction energy: +139 ± 2 kJ/mol

Reactant: FC1(F)NCCCO1
Product: C1COC1.N=C(F)F
Barrier: 449 ± 2 kJ/mol
Reaction energy: +213 ± 2 kJ/mol

Reactant: FC1(F)NCCCO1
Product: C=NC(F)(F)OCC
Barrier: 462 ± 2 kJ/mol
Reaction energy: +81 ± 2 kJ/mol


Reactant: CC(O)C=C=N.ON1C=CC1
Product: C[C@@H](O)[C@H](C=N)[C@H]1C=CN1O
Barrier: 153 ± 3 kJ/mol
Reaction energy: -134 ± 3 kJ/mol


Reactant: C=C1CC1C(C)=C=O
Product: C=C1C=C(C)C(=O)C1
Barrier: 120 ± 1 kJ/mol
Reaction energy: -218 ± 1 kJ/mol

Reactant: C=C1CC1C(C)=C=O
Product: C=C1CC=C(C)C1=O
Barrier: 213 ± 1 kJ/mol
Reaction energy: -205 ± 1 kJ/mol